Computed reactant, transition state and product (gas phase, no zero-point energy; ±0.6 kcal/mol)

CC(C)/C(F)=C/O → CC(C)C=C=O.F (loss of hydrogen fluoride)

Reactant (Å):
C 0.439 0.704 -1.437
C 0.368 -0.490 -0.495
C -0.770 -1.431 -0.893
C 0.227 -0.064 0.923
F 0.229 -1.103 1.812
C 0.107 1.154 1.445
O -0.012 1.409 2.775
H 1.264 1.368 -1.185
H -0.490 1.275 -1.403
H 0.581 0.359 -2.459
H 1.309 -1.046 -0.567
H -0.835 -2.283 -0.219
H -0.612 -1.804 -1.904
H -1.722 -0.899 -0.868
H 0.099 2.038 0.831
H 0.017 0.567 3.239

Transition state (Å), 63 kcal/mol above it:
C 0.248 0.823 -1.552
C 0.175 -0.310 -0.504
C -0.723 -1.440 -0.993
C -0.329 0.291 0.731
F 0.552 -1.243 2.665
C 0.130 1.185 1.625
O 0.491 1.289 2.799
H 0.960 1.591 -1.259
H -0.732 1.277 -1.695
H 0.567 0.387 -2.496
H 1.192 -0.676 -0.335
H -0.801 -2.223 -0.241
H -0.308 -1.874 -1.902
H -1.723 -1.064 -1.205
H -0.106 2.090 0.971
H 0.608 -0.351 2.988

Product (Å), at 0 kcal/mol:
C 0.513 0.984 -1.772
C 0.207 -0.042 -0.686
C -0.739 -1.122 -1.204
C -0.396 0.644 0.523
F 0.492 -1.481 4.469
C 0.190 0.647 1.691
O 0.738 0.644 2.726
H 1.210 1.739 -1.416
H -0.404 1.488 -2.081
H 0.941 0.500 -2.650
H 1.141 -0.515 -0.377
H -0.939 -1.870 -0.441
H -0.310 -1.618 -2.074
H -1.688 -0.677 -1.504
H -1.344 1.159 0.450
H 0.590 -0.727 3.942

Changing bonds at start, saddle and product (Å; atoms numbered as listed): C4–F5 1.37, 2.62, 4.57; C6–H15 1.08, 1.14, 2.04; O7–H16 0.96, 1.66, 1.84; C4–H15 2.11, 1.83, 1.08; F5–H16 2.21, 0.95, 0.93


N[C@@H]1CS[C@@H]2CCC[Si@]12Cl → N[Si@@]12CCC[C@H]1SC[C@@H]2Cl

Reactant (Å):
N -1.555 0.233 -1.442
C -1.644 0.763 -0.077
C -1.100 2.190 -0.028
S 0.699 2.256 -0.359
C 1.192 0.714 0.456
C 1.885 -0.319 -0.457
C 1.663 -1.709 0.156
C 0.149 -1.905 0.409
Si -0.376 -0.192 0.934
Cl -0.838 -0.052 2.936
H -2.094 -0.617 -1.534
H -1.924 0.898 -2.111
H -2.656 0.772 0.340
H -1.572 2.822 -0.784
H -1.306 2.622 0.950
H 1.817 0.944 1.320
H 1.417 -0.276 -1.442
H 2.947 -0.101 -0.579
H 2.194 -1.769 1.110
H 2.066 -2.493 -0.484
H -0.059 -2.682 1.141
H -0.349 -2.173 -0.525

Transition state (Å), 63 kcal/mol above it:
N -1.243 -0.175 -1.389
C -1.801 1.024 0.498
C -1.194 2.367 0.262
S 0.468 2.282 -0.530
C 0.971 0.696 0.178
C 1.835 -0.281 -0.625
C 1.669 -1.648 0.089
C 0.172 -2.002 0.388
Si -0.594 -0.300 0.291
Cl -1.031 0.094 2.673
H -1.981 -0.747 -1.770
H -0.870 0.479 -2.062
H -2.870 0.963 0.664
H -1.827 3.003 -0.355
H -1.106 2.836 1.245
H 1.410 0.857 1.162
H 1.482 -0.346 -1.656
H 2.888 0.001 -0.654
H 2.195 -1.589 1.041
H 2.142 -2.440 -0.492
H 0.073 -2.488 1.353
H -0.234 -2.657 -0.381

Product (Å), at 21 kcal/mol:
N -1.349 -0.248 -1.518
C -1.592 1.024 1.025
C -1.128 2.350 0.408
S 0.619 2.315 -0.247
C 1.005 0.615 0.203
C 1.858 -0.324 -0.645
C 1.589 -1.730 -0.038
C 0.075 -1.957 0.312
Si -0.629 -0.250 0.033
Cl -1.095 0.920 2.751
H -1.125 -0.975 -2.175
H -1.550 0.615 -1.997
H -2.677 0.967 1.013
H -1.787 2.594 -0.427
H -1.189 3.153 1.140
H 1.365 0.584 1.233
H 1.542 -0.287 -1.691
H 2.925 -0.103 -0.618
H 2.166 -1.808 0.883
H 1.952 -2.510 -0.706
H -0.035 -2.320 1.332
H -0.386 -2.696 -0.343

Bond lengths, start to saddle to product (Å; atoms in order): N1–C2 1.47, 2.30, 2.85; Si9–Cl10 2.06, 2.45, 3.00; N1–Si9 2.69, 1.81, 1.71; C2–Cl10 3.22, 2.49, 1.80